Calculated reactions, lowest barriers found (gas phase, no zero-point energy; products apart; closed-shell steps only; ±0.6 kcal/mol)

Reactant: CC1(C(=S)NO)CC1
Product: CC1(/C(S)=N\O)CC1
Reaction energy: 5.2 kcal/mol
Barrier: 37.2 kcal/mol

Reactant: CC1(C(=S)NO)CC1
Product: CCC1(C)S/C1=[NH+]/[O-]
Reaction energy: 18.5 kcal/mol
Barrier: 48.1 kcal/mol

Reactant: CC1(C(=S)NO)CC1
Product: CCC1(C)S/C1=N\O
Reaction energy: 1.9 kcal/mol
Barrier: 50.0 kcal/mol


Reactant: C=CCC(C=C)OC/C=C/C(=C)C
Product: C=CCC(=C)C.C=CCC(=O)C=C
Reaction energy: 4.2 kcal/mol
Barrier: 45.3 kcal/mol


Reactant: C=C(C)CC(=O)C#COC
Product: C=C(C)CC(=C=C=O)OC
Reaction energy: -18.9 kcal/mol
Barrier: 23.1 kcal/mol


Reactant: CC(=O)[C@H]1B[C@@H](C)[C@@H](C)CC1
Product: C=C(O)[C@H]1B[C@@H](C)[C@@H](C)CC1
Reaction energy: 13.2 kcal/mol
Barrier: 71.5 kcal/mol

Reactant: CC(=O)[C@H]1B[C@@H](C)[C@@H](C)CC1
Product: C=C(BC(C)C(C)C)C(C)=O
Reaction energy: 18.1 kcal/mol
Barrier: 84.6 kcal/mol

Reactant: CC(=O)[C@H]1B[C@@H](C)[C@@H](C)CC1
Product: C/C=C(/C)BC(CC)C(C)=O
Reaction energy: 14.5 kcal/mol
Barrier: 90.8 kcal/mol